[R]CC(=N)CC(C)=O: calculated barriers against R (gas phase, electronic energies; products apart; closed-shell steps only; lowest routes found; from a machine-learned potential, ±0.8 kcal/mol)

R = allyl: C=CCCC(=N)CC(C)=O → C=CCC.CC(=O)CC#N

barrier, reaction energy (kcal/mol)
- allyl  100.7  8.2
- trifluoromethoxy  102.4  7.6
- difluoromethyl  102.4  6.1
- 4-(trifluoromethyl)phenyl  97.5  8.9
- isopropyl  101.9  8.4